Lowest calculated barriers found (gas phase, electronic energies; reactants and products apart; closed-shell steps only; from a machine-learned potential)

Start: CC(=N)CC#N.CP(N)CF
  CC(=N)CC(=N)NP(C)CF   energy change -0.47 ± 0.03 eV, barrier 2.55 ± 0.03 eV  (addition)

Start: CON(C)/C(=C/O)P(N)SC
  CON(C)/C(C=O)=P/N.CS   energy change 0.92 ± 0.03 eV, barrier 1.16 ± 0.03 eV  (loss of methanethiol)
  C/N=C(\CO)P(N)SC.C=O   energy change -1.00 ± 0.03 eV, barrier 1.20 ± 0.04 eV  (loss of formaldehyde)
  C/N=C(\C(O)OC)P(N)SC   energy change -1.59 ± 0.03 eV, barrier 1.65 ± 0.09 eV  ([1,3] shift of a group)
  CON(C)C(C=O)P(N)SC   energy change -0.19 ± 0.03 eV, barrier 2.59 ± 0.03 eV  ([1,3] hydrogen shift)

Start: CC[C@@H](C)C[C@@](C)(S)CN
  CCC(C)/C=C(\C)CN.S   energy change 0.76 ± 0.03 eV, barrier 2.76 ± 0.03 eV  (loss of hydrogen sulfide)
  CCC(C)C/C(C)=C/N.S   energy change 0.58 ± 0.03 eV, barrier 2.83 ± 0.03 eV  (loss of hydrogen sulfide)
  C=C(CN)CC(C)CC.S   energy change 0.82 ± 0.03 eV, barrier 2.85 ± 0.03 eV  (loss of hydrogen sulfide)
  CC(=S)CN.CCC(C)C   energy change 0.75 ± 0.03 eV, barrier 3.11 ± 0.03 eV
  CC[C@@H](C)C[C@H](CN)CS   energy change 0.12 ± 0.03 eV, barrier 3.61 ± 0.03 eV
  C.CCC(C)CC(=S)CN   energy change 0.66 ± 0.03 eV, barrier 3.82 ± 0.09 eV  (loss of methane)
  CCC(C)CC(C)=S.CN   energy change 0.78 ± 0.03 eV, barrier 4.28 ± 0.03 eV  (loss of methylamine)
  C=N.CC[C@@H](C)C[C@@H](C)S   energy change 0.90 ± 0.03 eV, barrier 4.38 ± 0.03 eV